Computed reactions, easiest found (gas phase, electronic energies; products apart; from a machine-learned potential)

reaction, barrier, reaction energy (kcal/mol)
COC/C(F)=N/[SiH2]N >> COC=C=N[SiH2]N.F  39 ± 1  31 ± 1
COC/C(F)=N/[SiH2]N >> C=C(F)N[SiH2]N.C=O  58 ± 1  13 ± 1
COC/C(F)=N/[SiH2]N >> CO/C=C(\F)N[SiH2]N  71 ± 1  8 ± 1
COC[C@H](Br)[C@H](C)N >> Br.COC/C=C(\C)N  55 ± 1  17 ± 1
COC[C@H](Br)[C@H](C)N >> COC[C-](Br)C(C)[NH3+]  67 ± 1  62 ± 1
COC[C@H](Br)[C@H](C)N >> C=CC(Br)COC.N  71 ± 1  18 ± 1
COC[C@H](Br)[C@H](C)N >> CC=N.COCCBr  104 ± 1  20 ± 1
COC[C@H](Br)[C@H](C)N >> CO[C@H](Br)C[C@H](C)N  113 ± 1  -5 ± 1
C[C@H]1O[C@@H]2OC1=C(O)CS2 >> C=C(O)C(=O)C(C)OC=S  32 ± 1  -16 ± 1
C[C@H]1O[C@@H]2OC1=C(O)CS2 >> C[C@H]1O[C@@H]2O[C@H]1C(=O)CS2  41 ± 1  -32 ± 1
C[C@H]1O[C@@H]2OC1=C(O)CS2 >> C/C=C1/OC(O)SCC1=O  48 ± 1  -26 ± 1
C[C@H]1O[C@@H]2OC1=C(O)CS2 >> C.O=C1CSC2OC=C1O2  66 ± 1  15 ± 1
C[C@H]1O[C@@H]2OC1=C(O)CS2 >> C[C@H]1O[C@@H]2O[C@@H]1C(=O)CS2  70 ± 1  32 ± 1
CCNCSC(Cl)(Br)OC >> CCNCCl.COC(=S)Br  36 ± 1  1 ± 1
CCNCSC(Cl)(Br)OC >> CCNCC(Cl)(OC)SBr  44 ± 1  -8 ± 1
CCNCSC(Cl)(Br)OC >> C=C.COC(Cl)(Br)SCN  75 ± 1  22 ± 1
CCNCSC(Cl)(Br)OC >> C.C=NCSC(Cl)(Br)OC  89 ± 2  20 ± 1